Hydrogen transfer between molecules: 6 computed examples (gas phase, no zero-point energy; relative to separate molecules; products in contact; from a machine-learned potential)

(reaction energy; kcal/mol)
C[Si](C)(Cl)CC(=O)O.[CH2-][S+](C)C>>C[S+](C)C.C[Si](C)(Cl)CC(=O)[O-]  -23.6 ± 0.8
C1=CCSN=1.O=CC(O)O>>C1=CN=[S+]C1.[O-]C=C(O)O  -47.3 ± 2.1
CC(=O)C/C=C/C#N.[CH2-][S+](C)C>>C/C([O-])=C/C=C/C#N.C[S+](C)C  -21.2 ± 0.9
CC1=NC(=O)C1=S.NBC/C=C/S>>CC1=[NH+]C(=O)C1=S.NBC/C=C/[S-]  6.1 ± 0.9
C=C=C=NSC.O=c1oscc1O>>C=CC#[N+]SC.O=c1oscc1[O-]  10.0 ± 0.9
CC1CN1O.O=NC(=O)Cl>>CC1=[N+](O)C1.[O-]/C(Cl)=N\O  16.6 ± 0.7